Computed reactions, easiest found (gas phase, electronic energies; relative to separate molecules; products apart, ions in contact; closed-shell steps only; machine-learned potential)

**C=NC(=C)C(C)C(=N)F**

| product | barrier (kcal/mol) | reaction energy (kcal/mol) | kind |
|---|---|---|---|
| CC(C(=N)F)C1=NCC1 | 37.4 ± 0.6 | 1.0 ± 0.6 | ring closure (ring of 4) |
| C=C=NCN/C(F)=C/C | 44.2 ± 0.6 | 18.5 ± 0.6 | [3,3] sigmatropic shift |
| C=NC(=C)C(C)C#N.F | 49.0 ± 0.6 | 3.9 ± 0.6 | loss of hydrogen fluoride |
| C=C1NCNC(F)=C1C | 56.9 ± 0.6 | -8.7 ± 0.6 |  |
| C=NC(=C)C(C)=C=N.F | 63.0 ± 0.6 | 25.4 ± 0.6 | loss of hydrogen fluoride |
| C=NC(=C)/C(C)=C(/N)F | 71.4 ± 0.6 | 8.9 ± 0.6 | [1,3] hydrogen shift |
| C[C@H]1C2=NCN[C@@]1(F)C2 | 72.3 ± 0.6 | 53.9 ± 0.7 |  |

---

**CC1(O)N[BH2-]C1=[NH2+]**

| product | barrier (kcal/mol) | reaction energy (kcal/mol) | kind |
|---|---|---|---|
| CC1=[NH+][BH2-]C1(N)O | 19.2 ± 0.5 | -7.9 ± 0.5 | [1,2] shift of a group |
| BN/C(N)=C(/C)O | 22.1 ± 0.5 | -27.1 ± 0.5 |  |
| CC(=O)N[BH2-]C=[NH2+] | 30.3 ± 0.5 | -37.9 ± 0.5 |  |
| CC1(O)[NH2+][BH-]=C1N | 43.6 ± 0.5 | 0.5 ± 0.5 | [1,2] hydrogen shift |

---

**C=NC=O.CC(Cl)=C=NN**

| product | barrier (kcal/mol) | reaction energy (kcal/mol) | kind |
|---|---|---|---|
| C/C(Cl)=C1\OC=NCN1N | 13.1 ± 0.7 | -33.2 ± 0.7 | [4+2] cycloaddition |
| CC1(Cl)OC=NC/C1=N/N | 17.2 ± 0.7 | -48.2 ± 0.7 | [4+2] cycloaddition |
| C=C(Cl)/C(CNC=O)=N\N | 21.4 ± 0.7 | -50.7 ± 0.7 | addition |
| C/C(Cl)=C/N(N)CN=C=O | 25.6 ± 0.7 | -48.3 ± 0.7 | addition |

---

**C=C[C@H](N)C(=C)[C@H](C)S**

| product | barrier (kcal/mol) | reaction energy (kcal/mol) | kind |
|---|---|---|---|
| C=C1[C@H](C)S[C@@H](C)[C@@H]1N | 52.1 ± 0.7 | -22.0 ± 0.6 |  |
| C=C1[C@@H](N)CCS[C@H]1C | 57.0 ± 2.1 | -21.0 ± 0.6 |  |
| C[C@H](S)[C@@H]1CCC=C1N | 68.5 ± 0.6 | -23.8 ± 0.6 |  |
| C=C/C(N)=C(\C)C(C)S | 78.5 ± 0.6 | -8.1 ± 0.6 |  |
| C[C@H](S)C1=CCC[C@@H]1N | 105.2 ± 0.7 | -20.9 ± 0.6 |  |

---

**C=NC(C)C=C=CC**

| product | barrier (kcal/mol) | reaction energy (kcal/mol) | kind |
|---|---|---|---|
| C#CC(C)C/N=C/C | 31.9 ± 0.6 | -2.7 ± 0.6 | [3,3] sigmatropic shift |
| C#N.C/C=C\C=C/C | 41.7 ± 0.6 | -11.4 ± 0.6 | loss of hydrogen cyanide |
| C#CCC.C=CN=C | 60.3 ± 0.6 | 24.8 ± 0.6 |  |
| C/C=C1/CN=C(C)C1 | 65.7 ± 0.6 | -38.4 ± 0.6 |  |

---

**C[C@H]1C(=O)[C@@H](O)[C@@H]2CCCP12**

| product | barrier (kcal/mol) | reaction energy (kcal/mol) | kind |
|---|---|---|---|
| C[C@@H]1P2CCC[C@H]2[C@@H]2O[C@@]21O | 53.4 ± 0.8 | 17.9 ± 0.8 |  |
| CC(C(=O)C=O)P1CCCC1 | 108.5 ± 0.8 | 16.0 ± 0.8 |  |

---

**C[C@H](N)[C@@]1(O)NO[C@@]1(C)Cl**

| product | barrier (kcal/mol) | reaction energy (kcal/mol) | kind |
|---|---|---|---|
| C[C@H](N)C(=O)[C@](C)(Cl)ON | 38.1 ± 0.7 | -5.1 ± 0.7 |  |
| C[C@H](N)C1=NO[C@@]1(C)Cl.O | 57.7 ± 0.7 | 12.2 ± 0.7 | loss of water |
| CC(=O)C(=N)O.CC=[NH2+].[Cl-] | 63.3 ± 2.1 | -39.5 ± 0.7 |  |
| C/C(N)=C1\NOC1(C)Cl.O | 83.1 ± 0.7 | 17.2 ± 0.7 | loss of water |

---

**C[C@@H]1[C@@H](Cl)C(=O)C[C@H]1F**

| product | barrier (kcal/mol) | reaction energy (kcal/mol) | kind |
|---|---|---|---|
| C[C@H]1C=CC(=O)[C@@H]1Cl.F | 58.4 ± 0.6 | 9.8 ± 0.6 | loss of hydrogen fluoride |
| CC1=CC(=O)CC1F.Cl | 59.1 ± 0.6 | 8.4 ± 0.6 | loss of hydrogen chloride |
| CC1=CCC(=O)C1Cl.F | 61.6 ± 0.6 | 10.0 ± 0.6 | loss of hydrogen fluoride |
| C=CC(F)C/C(O)=C\Cl | 72.0 ± 0.6 | 28.9 ± 0.6 |  |
| C[C@@H]1[C@@H](Cl)C(O)=C[C@H]1F | 76.5 ± 0.7 | 5.8 ± 0.6 | [1,3] hydrogen shift |
| C[C@@H]1C(Cl)=C(O)C[C@H]1F | 78.5 ± 0.6 | 5.4 ± 0.6 | [1,3] hydrogen shift |
| C[C@H](CCl)[C@H](F)C=C=O | 87.4 ± 0.6 | 18.7 ± 0.6 |  |

---

**N[C@](O)(F)OC[C@H](S)Cl**

| product | barrier (kcal/mol) | reaction energy (kcal/mol) | kind |
|---|---|---|---|
| F.NC(=O)OCC(S)Cl | 19.5 ± 0.6 | -7.8 ± 0.6 | loss of hydrogen fluoride |
| NC(=O)F.OCC(S)Cl | 37.8 ± 0.6 | -1.9 ± 0.6 |  |
| N.O=C(F)OCC(S)Cl | 39.8 ± 0.6 | 3.6 ± 0.6 | loss of ammonia |
| F.N=C(O)OCC(S)Cl | 40.6 ± 0.6 | 13.0 ± 0.6 | loss of hydrogen fluoride |
| N=C(F)OCC(S)Cl.O | 61.9 ± 0.6 | 16.8 ± 0.6 | loss of water |

---

**CNN(C)C(N)OCN**

| product | barrier (kcal/mol) | reaction energy (kcal/mol) | kind |
|---|---|---|---|
| C=N.CNN(C)C(N)O | 58.8 ± 0.6 | 16.3 ± 0.6 |  |
| C=NC(N)OCN.CN | 71.2 ± 0.6 | -2.6 ± 0.6 | loss of methylamine |

---

**CBC(CO)CCP**

| product | barrier (kcal/mol) | reaction energy (kcal/mol) | kind |
|---|---|---|---|
| C=C(BC)CCP.O | 54.3 ± 0.6 | 5.9 ± 0.6 | loss of water |
| C=CC(BC)CO.P | 75.2 ± 0.6 | 24.4 ± 0.6 |  |
| CBC1CCPC1.O | 76.4 ± 2.1 | -10.9 ± 0.6 | loss of water |
| CBC(P)CCCO | 77.8 ± 0.6 | -5.1 ± 0.6 |  |
| C=P.CBC(C)CO | 87.3 ± 2.1 | 24.2 ± 0.6 |  |
| C=O.CBCCCP | 87.9 ± 0.6 | 17.9 ± 0.6 | loss of formaldehyde |

---

**C/C=C(/OC)C(C)[SiH2]N**

| product | barrier (kcal/mol) | reaction energy (kcal/mol) | kind |
|---|---|---|---|
| C=C/C(=C/C)OC.N[SiH3] | 60.8 ± 0.6 | 32.3 ± 0.6 |  |
| C=C/C(=C\C)OC.N[SiH3] | 66.3 ± 0.6 | 31.0 ± 0.6 |  |
| CC(C)C(=O)C(C)[SiH2]N | 74.6 ± 0.6 | -23.5 ± 0.6 | [1,3] shift of a group |
| C/C=C(\CC)OC.N=[SiH2] | 88.3 ± 0.6 | 51.8 ± 0.6 |  |